Isomers by computed energy, kcal/mol (gas phase, no zero-point energy; best shapes found; from a machine-learned potential, ±0.6 kcal/mol)

C[C@@H]1N[C@@H](O)C(C)(C)O1  0.0
C/C=N/C(O)C(C)(C)O  5.8
CC(C)=C(O)NC(C)O  8.7
CC(N)OC(C)(C)C=O  9.2
C=C(C)[C@H](O)N[C@@H](C)O  15.6
C=COC(C)(C)C(N)O  18.2

---

CC(=O)OCCF  0.0
O=CCOCCF  30.6
OC[C@@H]1OC[C@H]1F  36.6
OC[C@@H]1O[C@H]1CF  38.9
FCCOC1CO1  45.4